Calculated relative energies of isomers, kJ/mol (gas phase, no zero-point energy; best shapes found; machine-learned potential, ±2 kJ/mol)

F[C@@H]1N=CC[C@H]1Cl  0
[C-]#[N+][C@@H](C)[C@@H](F)Cl  79
C=C/N=C/C(F)Cl  87
F[C@@H](Cl)[C@@H]1CC=N1  108

---

C=C(P)COB(C)C  0
CB(C)CC(=O)CP  48
CB(C)CC(P)C=O  90
C[B-]1(C)CC(=P)C[OH+]1  105
CB(C)CC1(P)CO1  177